Computed reactions and their energies (gas phase, no zero-point energy; products apart; ±0.6 kcal/mol)

reactant: C[C@H:1]1C(Cl)=N[C@@:2]1(C)ON
product: C/[CH:1]=C(Cl)\N=[C:2](/C)ON
bonds: broken C1–C2
reaction energy: -9.7 kcal/mol

reactant: C[C@H]1[C:1](Cl)=N[C@@:2]1(C)[O:3][NH2:4]
product: C[C@H]1[C@H:1](Cl)N=[C:2]1C.[O:3]=[NH:4]
bonds: broken C2–O3, N4–H5; formed C1–H5
reaction energy: 29.9 kcal/mol